Addition: 25 computed examples (electronic energies, gas phase; relative to separate molecules; machine-learned potential)

barrier, reaction energy in kcal/mol
C[Si](C)(C)/C=C/C=O.Cl → C[Si](C)(C)C(Cl)/C=C\O: 9.9 ± 0.6, -9.4 ± 0.6
Nc1nnco1.O=C(S)CCF → N=c1ocnn1C(O)(S)CCF: 14.8 ± 0.8, -1.2 ± 0.8
CC(=O)CN.Cl → CC(O)(Cl)CN: 19.1 ± 0.4, -13.0 ± 0.4
N#Cc1ccc(CN)cc1.O=[O+][O-] → N#Cc1ccc(CNOOO)cc1: 20.3 ± 2.2, -16.5 ± 0.9
C=COC.CC#CCN → C=C=C(CN)CCOC: 34.6 ± 0.6, -18.4 ± 0.6
C=P.CS/C=C\C=O → C=PC(C=O)CSC: 34.7 ± 0.6, -23.2 ± 0.6
O=C/C=C/C(F)(F)F.O=CO → O=CCC(OC=O)C(F)(F)F: 35.1 ± 0.8, -13.8 ± 0.8
O=C/C=C/CCO.c1ccoc1 → O/C=C\C(CCO)c1ccco1: 36.4 ± 0.5, -15.1 ± 0.5
C=CC=C.C=CCCN → C=CC(C)C/C=C/CN: 37.7 ± 0.6, -21.9 ± 0.6
O=C/C=C\Cc1ccccc1.[SiH4] → O/C=C\C([SiH3])Cc1ccccc1: 38.2 ± 0.8, -20.4 ± 0.8
CP(C)/C=C/C=O.CS → CSC(CC=O)P(C)C: 39.7 ± 0.7, -19.3 ± 0.6
Cl.O=C/C=C/OC(F)(F)F → O=CCC(Cl)OC(F)(F)F: 39.8 ± 0.7, -14.2 ± 0.7
CC(=O)NCN.O → CC(O)(O)NCN: 41.8 ± 0.5, 5.8 ± 0.5
N=CC(O)S.NCN(O)SS → NCN(O[C@H](N)[C@@H](O)S)SS: 41.8 ± 0.8, -21.0 ± 0.8
O=C/C=C/F.c1ccncc1 → O/C=C\C(F)c1ccncc1: 43.4 ± 0.8, -16.5 ± 0.8
CC#C/C=C\C=O.Cl → C/C=C(Cl)\C=C/C=O: 43.5 ± 0.6, -24.9 ± 0.6
C=[N+](C)[O-].CN → CN(O)CCN: 45.9 ± 0.4, -21.3 ± 0.4
NC/C=C/C=O.[SiH4] → NCCC([SiH3])C=O: 47.5 ± 0.5, -26.6 ± 0.5
C#N.NCc1ccncc1 → N=CC1C=NC=C/C1=C\N: 47.8 ± 0.7, 14.7 ± 0.7
C=C/C=C/C=O.CCO → CCOCC/C=C/C=O: 48.2 ± 0.4, -14.4 ± 0.4
BO.CS/C=C/C=O → BOC(CC=O)SC: 50.2 ± 0.6, -8.1 ± 0.6
CC(=O)CCN.c1c[nH]cn1 → C=C(CCN)OC1CNC=N1: 50.8 ± 0.8, 19.3 ± 0.8
C#N.N#C/C=C\C=O → N=CN=C=C=CC=O: 52.3 ± 0.6, 29.3 ± 0.6
CC#C/C=C/C=O.c1cc[nH]c1 → CC=C=CC(C=O)c1ccc[nH]1: 54.4 ± 0.9, -18.4 ± 0.8
C#C/C=C\C=O.F → O=C/C=C\C=C\F: 54.9 ± 0.5, -25.3 ± 0.5